Computed activation energies (electronic energies, gas phase; relative to separate molecules; machine-learned potential)

# CC(=O)[C@H](C)[C@@H](C)N
- C/C=C(/C)O.CC=N: Ea = 42.1 ± 0.6 kcal/mol
- C/C=C(\C)O.C=CN: Ea = 53.8 ± 0.6 kcal/mol
- C=C(O)[C@H](C)[C@@H](C)N: Ea = 69.0 ± 0.6 kcal/mol  ([1,3] hydrogen shift)
- C/C(O)=C(\C)C(C)N: Ea = 71.7 ± 0.6 kcal/mol  ([1,3] hydrogen shift)
- C=CC(C)C(C)=O.N: Ea = 74.7 ± 0.6 kcal/mol  (loss of ammonia)
- C.CC(=O)C(C)C=N: Ea = 86.1 ± 2.1 kcal/mol  (loss of methane)

---

# BO.C#Cc1ccncc1
- OB/C=C/c1ccncc1: Ea = 16.3 ± 0.7 kcal/mol  (addition)
- BOC1C=C(C#C)C=CN1: Ea = 36.1 ± 0.7 kcal/mol  (addition)
- C#CC1=CCN=CC1BO: Ea = 38.1 ± 0.7 kcal/mol  (addition)
- C#CC1C=CN(BO)C=C1: Ea = 42.1 ± 0.7 kcal/mol  (addition)
- C#CC1=CC(BO)N=CC1: Ea = 42.9 ± 0.7 kcal/mol  (addition)
- C=C=C1C=CN=CC1BO: Ea = 44.1 ± 0.8 kcal/mol  (addition)
- OBC=C=C1C=CN=CC1: Ea = 48.9 ± 0.7 kcal/mol  (addition)
- BO/C=C/c1ccncc1: Ea = 58.3 ± 0.7 kcal/mol  (addition)
- C#CC1(BO)C=CNC=C1: Ea = 61.7 ± 0.8 kcal/mol  (addition)
- BOC=C=C1C=CN=CC1: Ea = 69.6 ± 0.7 kcal/mol  (addition)

---

# C/C=C(\P)C([SiH3])OBr
- C/C=C(\P)C=O.[SiH3]Br: Ea = 14.7 ± 0.7 kcal/mol

---

# C#CC=O.NN
- N[NH2+]C=C=C[O-]: Ea = 19.8 ± 0.4 kcal/mol  (addition)
- C#CC(O)NN: Ea = 23.9 ± 0.4 kcal/mol  (addition)